Isomers, calculated energies in kcal/mol (gas phase, no zero-point energy; best shapes found; machine-learned potential, ±0.7 kcal/mol)

isomer,energy
C=C(C)C(=C)/C([SiH3])=C/N,0.0
CC1=C(/C([SiH3])=C/N)CC1,4.0
CC1CC/C1=C(\[SiH3])C=N,4.0
CC1=C(C([SiH3])C=N)CC1,8.8
C=C1CC/C1=C(\[SiH3])CN,13.7

isomer,energy
C=C1C(=O)C=C1C1(N)CC1,0.0
C=CC(=O)C#CC1(N)CC1,11.4
C=C1CCC(N)=C=C=C1O,20.1
C=C=C(O)C#CC1(N)CC1,38.0
C=C=C(O)/C=C1/NC12CC2,50.8
C=C=C1O/C1=C/C1(N)CC1,56.0

isomer,energy
C=C/C=C(/N)C#CF,0.0
N=C(C#CF)C1CC1,7.2
NC1=C([C]F)[C@@H]2C[C@H]12,31.3
N[C@]1(C#CF)[C@@H]2C[C@@H]21,32.4

isomer,energy
CC(=S)Cc1ccccc1,0.0
C/C(S)=C/c1ccccc1,1.0
CC(=S)C[C@]12[C@@H]3[C@H]1C=C[C@@H]32,72.7